Reactions found by calculation (electronic energies, gas phase; reactants and products apart; closed-shell steps only; from a machine-learned potential)

C/C(N)=N/[SiH3:2].[O-]c1c[n+]#[c:1]s1 → C/C(N)=N/[SiH2:2][CH:1]1N=CC(=O)S1 (addition): broken Si2–H3; formed C1–Si2, C1–H3; reaction energy -392 ± 9 kJ/mol, barrier -19 ± 9 kJ/mol


COC(C[CH:3]=[O:4])(OC)S(=O)([CH3:1])=[O:2] → COC1(OC)C[CH:3]([OH:4])[O:2]S1(=O)=[CH2:1] (rearrangement): broken C1–H5; formed O2–C3, O4–H5; reaction energy 177 ± 4 kJ/mol, barrier 208 ± 4 kJ/mol

CO[C:1](S(C)(=O)=O)([O:2]C)[CH2:3]C=O → CO/[C:1](S(C)(=O)=O)=[CH:3]/C=O.C[OH:2] (loss of methanol): broken C1–O2, C3–H4; formed O2–H4; reaction energy 86 ± 4 kJ/mol, barrier 275 ± 4 kJ/mol

CO[C:1](S(C)(=O)=O)([O:2]C)[CH2:3]C=O → CO/[C:1](S(C)(=O)=O)=[CH:3]\C=O.C[OH:2] (loss of methanol): broken C1–O2, C3–H4; formed O2–H4; reaction energy 88 ± 4 kJ/mol, barrier 280 ± 4 kJ/mol

COC(CC=O)(OC)S(=O)([CH3:1])=[O:2] → COC(CC=O)(OC)S(=O)(=[CH2:1])[OH:2] ([1,3] hydrogen shift): broken C1–H3; formed O2–H3; reaction energy 198 ± 4 kJ/mol, barrier 284 ± 4 kJ/mol

COC(CC=O)(O[CH3:1])[S:2](C)(=O)=[O:3] → COC1(CC=O)O[CH2:1][S:2]1(C)(=O)[OH:3] (rearrangement): broken C1–H4; formed C1–S2, O3–H4; reaction energy 212 ± 4 kJ/mol, barrier 341 ± 4 kJ/mol

COC(C[CH:2]=[O:3])(OC)S(=O)(=O)[CH3:1] → COC1(OC)C[CH:2]([OH:3])[CH2:1]S1(=O)=O (rearrangement): broken C1–H4; formed C1–C2, O3–H4; reaction energy -32 ± 4 kJ/mol, barrier 347 ± 4 kJ/mol


CO[C:1](CN)([O:2]C)[CH3:3] → CO[C:1](CN)=[CH2:3].C[OH:2] (loss of methanol): broken C1–O2, C3–H4; formed O2–H4; reaction energy 81 ± 2 kJ/mol, barrier 274 ± 2 kJ/mol

COC(C)(C[NH2:3])[O:1][CH3:2] → COC(C)(C[NH:3][CH3:2])[OH:1] (rearrangement): broken O1–C2, N3–H4; formed O1–H4, C2–N3; reaction energy -42 ± 2 kJ/mol, barrier 291 ± 2 kJ/mol

CO[C:1](OC)([CH3:2])[CH2:3]N → CO[C:1](OC)=[CH:3]N.[CH4:2] (loss of methane): broken C1–C2, C3–H4; formed C2–H4; reaction energy 87 ± 2 kJ/mol, barrier 430 ± 2 kJ/mol

CO[C:1](OC)([CH3:2])[CH2:3][NH2:4] → CO[C:1](OC)([CH2:3][CH3:2])[NH2:4] (rearrangement): broken C1–C2, C3–N4; formed C1–N4, C2–C3; reaction energy -31 ± 2 kJ/mol, barrier 449 ± 2 kJ/mol

CO[C:1](OC)([CH3:2])[CH2:3]N → CO[CH:1](OC)[CH:3](N)[CH3:2] (rearrangement): broken C1–C2, C3–H4; formed C1–H4, C2–C3; reaction energy -1 ± 2 kJ/mol, barrier 510 ± 2 kJ/mol